Isomers by computed energy, kcal/mol (gas phase, no zero-point energy; best shapes found; from a machine-learned potential)

| isomer | energy |
|---|---|
| CC[C@@H]1CCN[C@H]1CO | 0 |
| CCC(CC=O)CCN | 2 ± 1 |
| CCCCC/N=C/CO | 9 ± 1 |

| isomer | energy |
|---|---|
| CC#CO[C]/C=C\C#N | 0 |
| CC#COC1=CC=C=N1 | 10 ± 2 |
| CC#COC1=NC=C=C1 | 10 ± 2 |
| CC#COC1=NC#CC1 | 34 ± 2 |